Calculated reactions, lowest barriers found (electronic energies, gas phase; products apart; ±0.6 kcal/mol)

Reactant: C=CCC(=O)O/N=C/O
Product: C=CCC(=O)ONC=O
Barrier: 41.2 kcal/mol
Reaction energy: -5.8 kcal/mol

Reactant: C=CCC(=O)O/N=C/O
Product: C=CC=C=O.[O-]/[NH+]=C/O
Barrier: 54.5 kcal/mol
Reaction energy: +52.8 kcal/mol

Reactant: C=CCC(=O)O/N=C/O
Product: C=C/C=C(/O)O/N=C/O
Barrier: 69.2 kcal/mol
Reaction energy: +17.8 kcal/mol

Reactant: C=CCC(=O)O/N=C/O
Product: C=CC=C=O.O=NCO
Barrier: 82.9 kcal/mol
Reaction energy: +49.8 kcal/mol


Reactant: COC(=O)/C=N/OC(=O)CF
Product: COC(=O)C#N.O=C(O)CF
Barrier: 35.6 kcal/mol
Reaction energy: -29.1 kcal/mol

Reactant: COC(=O)/C=N/OC(=O)CF
Product: COC(=O)CN=O.O=C=CF
Barrier: 86.3 kcal/mol
Reaction energy: +59.7 kcal/mol


Reactant: N/C=N\OC(=O)CCF
Product: N=CNOC(=O)CCF
Barrier: 44.1 kcal/mol
Reaction energy: +9.1 kcal/mol

Reactant: N/C=N\OC(=O)CCF
Product: O=C(CCF)N/C=N\O
Barrier: 54.3 kcal/mol
Reaction energy: +5.1 kcal/mol

Reactant: N/C=N\OC(=O)CCF
Product: C=CC(=O)O/N=C\N.F
Barrier: 60.7 kcal/mol
Reaction energy: +13.0 kcal/mol

Reactant: N/C=N\OC(=O)CCF
Product: N=CN=O.O=CCCF
Barrier: 85.0 kcal/mol
Reaction energy: +59.2 kcal/mol